Calculated reactions (electronic energies, gas phase; closed-shell steps only)

product, barrier (kJ/mol)

From C1=NOCSCO1
O=CN1CSCO1	190 ± 2  ([1,3] shift of a group)
C1=NSCO1.C=O	201 ± 9  (loss of formaldehyde)
C=O.C=S.N=C=O	244 ± 2
C=[S+]CO/C=N\[O-]	246 ± 9  (ring opening)
C1=NOCO1.C=S	285 ± 2
C1=[S+]CO[N-]CO1	333 ± 9  (hydrogen shift)

From N#CC(=O)OC1C=C1S
N#CC(=O)O.S=C1C=C1	81 ± 3
N#CC(=O)OC1(S)C=C1	113 ± 3  ([3,3] sigmatropic shift)
N#C[C@@]1(O)O[C@@H]2C(=S)[C@@H]21	218 ± 3
N#CC(=O)OCC=C=S	236 ± 3